Calculated reactions (electronic energies, gas phase; relative to separate molecules; closed-shell steps only; machine-learned potential)

# C=C1C2SCN12.CSC(=N)N=O
- CSC1=NO[C@@]2(CN1)[C@@H]1SCN12: Ea = 94 ± 4 kJ/mol  ([4+2] cycloaddition)

# CC1NOCC(Cl)=C1F
- C=C(Cl)[C@@H](F)[C@H](C)N=O: Ea = 238 ± 3 kJ/mol
- CC(N)/C(F)=C(/Cl)C=O: Ea = 267 ± 9 kJ/mol
- CC(=N)/C(F)=C(/Cl)CO: Ea = 268 ± 3 kJ/mol
- CNC1OCC(Cl)=C1F: Ea = 353 ± 3 kJ/mol

# C=CCC1(O)CCC1=O
- C=CCC(=O)C1(O)CC1: Ea = 157 ± 2 kJ/mol
- C=CC.O=C1CCC1=O: Ea = 175 ± 2 kJ/mol  (loss of propene)
- C=C=O.C=CCC(=C)O: Ea = 212 ± 2 kJ/mol  (retro-[2+2] cycloaddition)
- C=C.C=CCC(O)=C=O: Ea = 234 ± 2 kJ/mol  (retro-[2+2] cycloaddition)
- C=CC.O=C1CC=C1O: Ea = 236 ± 2 kJ/mol  (loss of propene)
- C[C@@H]1C[C@]2(O)CC=C2O1: Ea = 252 ± 2 kJ/mol
- C=C=C.OC1=C(O)CC1: Ea = 315 ± 2 kJ/mol
- O=C1CCC12CCCO2: Ea = 319 ± 2 kJ/mol
- C=CCC(=O)C(=O)CC: Ea = 326 ± 2 kJ/mol

# NCC1(CO)C=CCC1
- C=O.NCC1=CCCC1: Ea = 204 ± 3 kJ/mol  (loss of formaldehyde)
- C=N.OCC1=CCCC1: Ea = 232 ± 3 kJ/mol
- CO.NCC1=CC=CC1: Ea = 320 ± 9 kJ/mol  (loss of methanol)
- C=O.NCC1C=CCC1: Ea = 383 ± 3 kJ/mol  (loss of formaldehyde)

# CCOC1(F)CCC1
- CCOC1=CCC1.F: Ea = 222 ± 2 kJ/mol  (loss of hydrogen fluoride)
- C=C.C=C(F)OCC: Ea = 313 ± 9 kJ/mol  (retro-[2+2] cycloaddition)
- CC/C=C(/F)OCC: Ea = 507 ± 3 kJ/mol

# CC(=S)C1=C(C)N(C)C1
- C=C(C(C)=S)/C(C)=N/C: Ea = 124 ± 3 kJ/mol  (ring opening)
- C/C(S)=C1\CN2CC12C: Ea = 276 ± 3 kJ/mol
- C=C1/C(=C(/C)[S-])C[NH+]1C: Ea = 318 ± 3 kJ/mol  ([1,3] hydrogen shift)

# CC#CC(C)OC[SiH2]S
- CC=C=CC.O=C[SiH2]S: Ea = 190 ± 3 kJ/mol
- C/C=C1\[C@@H](C)OC[Si@@H]1S: Ea = 194 ± 3 kJ/mol
- CC#CC(C)O[SiH2]CS: Ea = 205 ± 3 kJ/mol
- CC1=C[C@@H](C)OC[Si@@H]1S: Ea = 206 ± 3 kJ/mol
- CC#C[C@@H](C)O[Si@H](C)S: Ea = 259 ± 3 kJ/mol
- C=C=C=CC.OC[SiH2]S: Ea = 306 ± 3 kJ/mol
- C#CC.C=COC[SiH2]S: Ea = 389 ± 3 kJ/mol

# N[SiH2]CC1(S)CO1
- C=C(S)CO[SiH2]N: Ea = 111 ± 2 kJ/mol
- N[SiH2]CC(=S)CO: Ea = 126 ± 2 kJ/mol
- N[SiH2]CC(=O)CS: Ea = 217 ± 2 kJ/mol
- COC(=S)C[SiH2]N: Ea = 272 ± 2 kJ/mol